[1,4] hydrogen shift, calculated (electronic energies, gas phase; closed-shell steps only; machine-learned potential)

(reaction energy; kJ/mol)
CCNC(=O)C(C)(S)Cl>>CC[NH2+]C(=O)C(C)([S-])Cl  +111 ± 3
C#CCOC(=C)N(C)N>>C#CCO/C(C)=[N+](\C)[NH-]  +58 ± 3
CC/C(N)=C1/C(NN)=CC1F>>CC/C(N)=C1/[C-]([NH+]=N)CC1F  +22 ± 3
C/C=C1\SN(C)OC1O>>CCC1=[S+]N(C)OC1[O-]  +181 ± 3
CSC(C)=C=C=CO>>C/[S+]=C(/C)C=C=C[O-]  +104 ± 9
CC(=S)/C(C)=N/O>>C=C([N-]O)C(C)=[SH+]  +231 ± 9
COCC(S)=C=O>>COCC([S-])=C=[OH+]  +203 ± 2
CSC(C)=C=C=CO>>C/[S+]=C(\C)C=C=C[O-]  +104 ± 9
C=C(Cl)/C(=C/O)OC>>C=[O+][C-](CO)C(=C)Cl  +199 ± 2
C=C=C=C1N[SiH2]C(C)N1C>>C=C=CC1=[N+](C)C(C)[SiH-]N1  +40 ± 3
CC1C/C(=N\O)ON1>>CC1C/C(=[NH+]\O)O[N-]1  +189 ± 2
CC1=C(C)C(C)(F)N(C)C1>>[CH2-]C1=C(C)C[NH+](C)C1(C)F  +270 ± 3